Easiest computed reactions found for O=C[SiH3], by partner (gas phase, no zero-point energy; reactants and products apart; from a machine-learned potential)

| partner | products | barrier (kcal/mol) | reaction energy (kcal/mol) |
|---|---|---|---|
| water | O=C[SiH2]O.[H][H] | 33.0 ± 0.3 | -19.0 ± 0.3 |
| hydrogen bromide | OC([SiH3])Br | 13.9 ± 0.3 | -17.8 ± 0.3 |
| furan | [SiH3][C@@H]1O[C@H]2C=C[C@@H]1O2 | 18.8 ± 0.6 | -2.8 ± 0.6 |
| methylenetrimethylphosphorane | CP1(C)(C)CC([SiH3])O1 | -9.8 ± 0.6 | -36.1 ± 0.6 |
| methylamine | CNC(O)[SiH3] | 21.8 ± 0.4 | -17.3 ± 0.3 |
| hydrogen cyanide | C1=N[SiH2]CO1 | 29.5 ± 0.4 | -44.2 ± 0.4 |
| ethanol | CCOC(O)[SiH3] | 31.1 ± 0.4 | -16.4 ± 0.4 |
| isoprene | C=CC(=C)CC(O)[SiH3] | 21.1 ± 0.6 | -16.8 ± 0.6 |
| pyridine | [SiH3][C@@H]1O[C@@H]2C=C[C@H]1N=C2 | 30.4 ± 0.6 | 10.9 ± 0.7 |
| pyrrole | [SiH3][C@@H]1O[C@H]2C=C[C@@H]1N2 | 19.9 ± 0.6 | 6.0 ± 0.6 |